Isomers by computed energy, kJ/mol (gas phase, electronic energies; best shapes found; ±2 kJ/mol)

O=C/C=C(\Cl)C(=O)F  0
Oc1cc(Cl)c(F)o1  49
O=C(F)C(Cl)=C=CO  94
OC#C/C(Cl)=C(\O)F  203
O=CC1=C(Cl)C1(O)F  207
O/C=C1\OC(F)=C1Cl  218

FC(F)/C=C1\CCCCO1  0
FC(F)/C=C\C1CCCO1  27
OCCCC=C=CC(F)F  113